Calculated barriers (gas phase, no zero-point energy; relative to the pair in contact; from a machine-learned potential, ±0.8 kcal/mol)

Reactions of C#CCCOCOC.O=[N+]=O

| product | barrier (kcal/mol) | kind |
|---|---|---|
| C#CCC[O+]=C.CO[N+](=O)[O-] | 4 | substitution at oxygen |